[1,3] hydrogen shift, calculated barrier and reaction energy (gas phase, no zero-point energy; closed-shell steps only; from a machine-learned potential)

barrier, reaction energy in kcal/mol
- CC1=C(O)NOC1 → CC1CONC1=O: 58.5 ± 0.5, -21.4 ± 0.5
- NC1=CCC(N)C[SiH2]1 → NC1CC=C([NH3+])[SiH-]C1: 67.0 ± 0.6, 56.1 ± 0.6
- C=CNC(N)=S → C=CNC(=N)S: 38.8 ± 0.4, 12.8 ± 0.4
- CC(=O)NC[NH2+]C(C)=O → CC(=O)NC/[NH+]=C(\C)O: 44.0 ± 0.6, -6.7 ± 0.6
- NC(=S)NCCl → N/C(S)=N\CCl: 34.0 ± 0.4, 10.3 ± 0.4
- CC(C)NC(N)=S → CC(C)NC(=N)S: 38.9 ± 0.5, 13.2 ± 0.5
- N#CNC(=S)NC(N)=O → N#C/N=C(/S)NC(N)=O: 37.5 ± 0.6, 6.3 ± 0.6
- S=C(NS)NOc1ccccc1 → S/N=C(/S)NOc1ccccc1: 36.0 ± 0.8, 9.4 ± 0.8
- NC(N)=S → N=C([NH3+])[S-]: 49.3 ± 0.3, 29.3 ± 0.3
- C=CNC(=S)NC(C)(C)C → C=C[NH2+]/C([S-])=N/C(C)(C)C: 46.9 ± 0.7, 30.7 ± 0.7
- NC(=S)Nc1ccc(Cl)cc1 → N/C(S)=N\c1ccc(Cl)cc1: 35.0 ± 0.8, 11.2 ± 0.8
- S=C(NBr)NCCl → [S-]/C(=N\Br)[NH2+]CCl: 45.1 ± 0.5, 24.5 ± 0.5
- NC(=S)NC(F)F → N=C(S)NC(F)F: 39.1 ± 0.5, 12.1 ± 0.5
- Nc1ccc(NC(=S)NBr)cc1 → Nc1ccc([NH2+]/C([S-])=N/Br)cc1: 43.0 ± 0.8, 22.0 ± 0.8
- CC(=O)CNC(=S)NC(C)(C)C → C=C(O)CNC(=S)NC(C)(C)C: 72.8 ± 0.9, 15.0 ± 0.8
- NNC1(S)CSCC1=O → N[NH2+]C1([S-])CSCC1=O: 32.4 ± 0.6, 15.0 ± 0.6
- CCOC(Cl)N(C)/N=C/NN → CCOC(Cl)N(C)/N=[C-]/N[NH3+]: 69.0 ± 0.8, 68.0 ± 0.8
- C=C(C)NC(=S)NCF → CC(C)=NC(=S)NCF: 65.0 ± 0.6, -2.2 ± 0.6
- CCCC/C(C=N)=N\C → CCCCC(=C=N)NC: 61.7 ± 0.6, 18.5 ± 0.7
- CNC(=S)NS(C)(=O)=O → CNC(=S)N=S(C)(=O)O: 44.9 ± 0.6, 17.2 ± 0.6
- NC(=S)NO → N=C([S-])[NH2+]O: 47.1 ± 0.3, 21.1 ± 0.4
- FC(F)(F)c1ccc(NC(=S)N[SiH3])cc1 → FC(F)(F)c1ccc(N/C(S)=N\[SiH3])cc1: 40.0 ± 1.1, 17.1 ± 1.1
- CS(=O)(=O)NC(=S)NC(F)(F)F → CS(=O)(=O)[NH2+]/C([S-])=N/C(F)(F)F: 51.4 ± 0.8, 33.7 ± 0.8
- CN(C)NC(N)=S → CN(C)[NH2+]C(=N)[S-]: 52.7 ± 0.5, 31.7 ± 0.5
- FC(F)(F)c1ccc(NC(=S)NC2CC2)cc1 → FC(F)(F)c1ccc([NH2+]/C([S-])=N/C2CC2)cc1: 47.4 ± 1.2, 29.6 ± 1.2